[R]CC(=O)C=C with phosphine (addition): calculated barriers for 5 substituents R (gas phase, no zero-point energy; relative to separate molecules; lowest routes found)

R = isopropenyl: C=CC(=O)CC(=C)C.P → C=CC(O)(P)CC(=C)C

| R | barrier (kcal/mol) | reaction energy (kcal/mol) |
|---|---|---|
| 4-pyridyl | 44.8 ± 0.9 | -8.7 ± 0.8 |
| trimethylsilyl | 44.9 ± 2.1 | -4.0 ± 0.7 |
| methylsulfinyl | 45.3 ± 0.6 | -10.2 ± 0.6 |
| isopropenyl | 45.6 ± 2.1 | -8.0 ± 0.6 |
| trifluoromethoxy | 46.4 ± 0.8 | -12.0 ± 0.8 |